Substituent effects on [R]c1ccccc1 with methylborane (addition), computed (gas phase, electronic energies; relative to separate molecules; lowest routes found; ±3 kJ/mol)

R = chloromethyl: BC.ClCc1ccccc1 → CBC1C=CCC(CCl)=C1

R,barrier / kJ/mol,reaction energy / kJ/mol
trifluoromethyl,166,-7
methyl,166,0
bromo,172,0
isopropyl,169,1
chloromethyl,165,-5
methoxy,187,-12